Calculated reactions, lowest barriers found (gas phase, electronic energies; reactants and products apart; from a machine-learned potential, ±0.8 kcal/mol)

Reactant: O=C(O)C[SiH3].[SiH4]
Product: OC(C[SiH3])O[SiH3]
Reaction energy: -23 kcal/mol
Barrier: 41 kcal/mol

Reactant: O=C(O)C[SiH3].[SiH4]
Product: O=CC[SiH3].O[SiH3]
Reaction energy: -13 kcal/mol
Barrier: 48 kcal/mol

Reactant: O=C(O)C[SiH3].[SiH4]
Product: O=C(C[SiH3])O[SiH3].[H][H]
Reaction energy: -14 kcal/mol
Barrier: 48 kcal/mol

Reactant: O=C(O)Cc1ccncc1.[SiH4]
Product: OC(Cc1ccncc1)O[SiH3]
Reaction energy: -25 kcal/mol
Barrier: 40 kcal/mol

Reactant: O=C(O)Cc1ccncc1.[SiH4]
Product: O=C(O)CC1=CCN=CC1[SiH3]
Reaction energy: 1 kcal/mol
Barrier: 42 kcal/mol

Reactant: O=C(O)Cc1ccncc1.[SiH4]
Product: O=C(O)CC1=CC([SiH3])N=CC1
Reaction energy: 1 kcal/mol
Barrier: 44 kcal/mol

Reactant: O=C(O)Cc1ccncc1.[SiH4]
Product: O=C(Cc1ccncc1)O[SiH3].[H][H]
Reaction energy: -15 kcal/mol
Barrier: 47 kcal/mol

Reactant: O=C(O)Cc1ccncc1.[SiH4]
Product: O=C(O)CC1C=CN([SiH3])C=C1
Reaction energy: -13 kcal/mol
Barrier: 53 kcal/mol

Reactant: O=C(O)Cc1ccncc1.[SiH4]
Product: O.O=C([SiH3])Cc1ccncc1
Reaction energy: 11 kcal/mol
Barrier: 73 kcal/mol